Calculated reactions (electronic energies, gas phase; relative to separate molecules; closed-shell steps only; from a machine-learned potential)

reactant: CC(F)C[C:1]1=[C:2]2[CH-][S+:3]12
product: CC(F)C[C:1]#[C:2]C=[S:3]
bonds: broken C1–S3, C2–S3
barrier: 34 ± 9 kJ/mol

reactant: CC(F)CC1=[C:1]2[CH-:2][S+:3]12
product: CC(F)CC([C:1]#[CH:2])=[S:3]
bonds: broken C1–S3, C2–S3
barrier: 45 ± 9 kJ/mol

reactant: O/C=C/[C:1](C[SH:3])=[O:2]
product: O/C=C/[C:1]1([OH:2])C[S:3]1
bonds: broken S3–H4; formed C1–S3, O2–H4
barrier: 135 ± 2 kJ/mol

reactant: O=C(CS)/[CH:1]=C/[OH:2]
product: O=C(CS)[CH2:1]C=[O:2]
bonds: broken O2–H3; formed C1–H3
barrier: 246 ± 2 kJ/mol

reactant: O/C=C/C([CH2:1]S)=[O:2]
product: O/C=C/C(=[CH:1]/S)[OH:2]
bonds: broken C1–H3; formed O2–H3
barrier: 276 ± 2 kJ/mol

reactant: O/C=[CH:2]/C(CS)=[O:1]
product: OC=[C:2]=C(CS)[OH:1]
bonds: broken C2–H3; formed O1–H3
barrier: 300 ± 2 kJ/mol

reactant: O=[C:2](/C=C/O)[CH2:1][SH:3]
product: O=[CH:2]/C=C/O.[CH2:1]=[S:3]
bonds: broken C1–C2, S3–H4; formed C2–H4
barrier: 473 ± 2 kJ/mol

reactant: C[NH:3]SC(F)=S.O=[C:1]1C2CN2[O:2]1
product: C[N:3](SC(F)=S)[C:1](=O)C1CN1[OH:2]
bonds: broken C1–O2, N3–H4; formed C1–N3, O2–H4
barrier: 138 ± 4 kJ/mol

reactant: C1C2N1O[C:2]2=[O:1].C[NH:3]SC(F)=S
product: C[N:3](SC(F)=S)[C@@:2]1([OH:1])ON2C[C@@H]21
bonds: broken N3–H4; formed O1–H4, C2–N3
barrier: 173 ± 4 kJ/mol

reactant: CN[S:3][C:4](F)=S.O=C1O[N:1]2C[CH:2]12
product: CN[S:3][CH:2]1C[N:1]([C:4](F)=S)OC1=O
bonds: broken N1–C2, S3–C4; formed N1–C4, C2–S3
barrier: 179 ± 4 kJ/mol

reactant: CC(/C=C(/C1CO1)[OH:2])=[O:1]
product: C/C(=C/C(C1CO1)=[O:2])[OH:1]
bonds: broken O2–H3; formed O1–H3
barrier: 13 ± 2 kJ/mol

reactant: O=[C:2](/C=C(/C1CO1)[OH:3])[CH3:1]
product: O=[C:2]=CC(C1CO1)=[O:3].[CH4:1]
bonds: broken C1–C2, O3–H4; formed C1–H4
barrier: 271 ± 2 kJ/mol

reactant: CC(=[O:1])/[CH:2]=C(\O)C1CO1
product: CC([OH:1])=[C:2]=C(O)C1CO1
bonds: broken C2–H3; formed O1–H3
barrier: 304 ± 2 kJ/mol

reactant: O/C(=C\C([CH3:1])=[O:2])C1CO1
product: O/C(=C\C(=[CH2:1])[OH:2])C1CO1
bonds: broken C1–H3; formed O2–H3
barrier: 315 ± 2 kJ/mol

reactant: CC(/C=[C:2](\O)C1O[CH2:3]1)=[O:1]
product: C/C(=C/[C@@:2]1(O)[C@H]2O[C@H:3]21)[OH:1]
bonds: broken C3–H4; formed O1–H4, C2–C3
barrier: 316 ± 2 kJ/mol

reactant: NC/C(=C/C(CS)=[O:1])[OH:2]
product: NCC(/C=C(/CS)[OH:1])=[O:2]
bonds: broken O2–H3; formed O1–H3
barrier: 20 ± 3 kJ/mol

reactant: NC/C(=[CH:3]/[C:1](C[SH:5])=[O:2])[OH:4]
product: NCC([CH2:3][C:1]1([OH:2])C[S:5]1)=[O:4]
bonds: broken O4–H6, S5–H7; formed C1–S5, O2–H6, C3–H7
barrier: 193 ± 3 kJ/mol

reactant: NC/C(O)=C/C([CH2:1]S)=[O:2]
product: NC/C(O)=C/C(=[CH:1]\S)[OH:2]
bonds: broken C1–H3; formed O2–H3
barrier: 267 ± 3 kJ/mol

reactant: NC/C(=C/[C:2](=O)[CH2:1]S)[OH:3]
product: NCC(C=[C:2]=O)=[O:3].S[CH3:1]
bonds: broken C1–C2, O3–H4; formed C1–H4
barrier: 268 ± 3 kJ/mol

reactant: NC/[C:2](O)=[CH:1]/C(=O)C[SH:3]
product: NC[C@H:2](O)[C@H:1]1C(=O)C[S:3]1
bonds: broken S3–H4; formed C1–S3, C2–H4
barrier: 290 ± 3 kJ/mol

reactant: OB(O)/C(=C/C(CC1CC1)=[O:1])[OH:2]
product: OB(O)C(/C=C(/CC1CC1)[OH:1])=[O:2]
bonds: broken O2–H3; formed O1–H3
barrier: 20 ± 4 kJ/mol

reactant: CC[O:1][CH2:2][P:3](OC)[N:4](C)C
product: CC[O:1][P:3](OC)[CH2:2][N:4](C)C
bonds: broken O1–C2, P3–N4; formed O1–P3, C2–N4
barrier: 276 ± 4 kJ/mol

reactant: N#CC1CC[CH:4]=C1[O:3][CH2:2][CH3:1]
product: N#CC1CC[CH2:4]C1=[O:3].[CH2:1]=[CH2:2]
bonds: broken C1–H5, C2–O3; formed C4–H5
barrier: 197 ± 3 kJ/mol

reactant: C[CH2:1][O:2]C1=[CH:3]CCC1C#N
product: C[CH2:1][C@@H:3]1CC[C@H](C#N)C1=[O:2]
bonds: broken C1–O2; formed C1–C3
barrier: 284 ± 9 kJ/mol

reactant: CCOC1=C[CH2:1][CH2:2][CH:3]1C#[N:4]
product: CCO/C(=C/[CH:1]=[CH2:2])[CH:3]=C=[NH:4]
bonds: broken C1–H5, C2–C3; formed N4–H5
barrier: 356 ± 3 kJ/mol

reactant: CC[NH:1][C:2](=O)[F:3]
product: CC[N:1]=[C:2]=O.[FH:3]
bonds: broken N1–H4, C2–F3; formed F3–H4
barrier: 195 ± 2 kJ/mol

reactant: CC[NH:1]C(F)=[O:2]
product: CC/[N:1]=C(\F)[OH:2]
bonds: broken N1–H3; formed O2–H3
barrier: 234 ± 2 kJ/mol

reactant: FC([NH:3][CH2:2][CH3:1])=[O:4]
product: FC(=[NH:3])[OH:4].[CH2:1]=[CH2:2]
bonds: broken C1–H5, C2–N3; formed O4–H5
barrier: 272 ± 2 kJ/mol

reactant: O=C(F)[NH:3][CH2:2][CH3:1]
product: O=C(F)[NH2:3].[CH2:1]=[CH2:2]
bonds: broken C1–H4, C2–N3; formed N3–H4
barrier: 356 ± 2 kJ/mol

reactant: C[CH2:1][NH:2][C:3](=O)[F:4]
product: C[CH2:1][F:4].O=[C:3]=[NH:2]
bonds: broken C1–N2, C3–F4; formed C1–F4
barrier: 414 ± 2 kJ/mol

reactant: C/C(OC[SiH2]C(C)F)=[N:1]\[CH2:2][OH:3]
product: CC(OC[SiH2]C(C)F)=[NH:1].[CH2:2]=[O:3]
bonds: broken N1–C2, O3–H4; formed N1–H4
barrier: 193 ± 3 kJ/mol

reactant: CC(F)[SiH2]CO/C(=N/[CH2:2][OH:3])[CH3:1]
product: CC(F)[SiH2]COC(N=[CH2:2])=[CH2:1].[OH2:3]
bonds: broken C1–H4, C2–O3; formed O3–H4
barrier: 284 ± 3 kJ/mol

reactant: FC(F)(F)OCC(/C=C\[OH:2])=[O:1]
product: FC(F)(F)OC/C(=C/C=[O:2])[OH:1]
bonds: broken O2–H3; formed O1–H3
barrier: 18 ± 3 kJ/mol

reactant: O=C(COC(F)(F)F)/[CH:1]=C\[OH:2]
product: O=C(COC(F)(F)F)[CH2:1]C=[O:2]
bonds: broken O2–H3; formed C1–H3
barrier: 299 ± 3 kJ/mol

reactant: O/C=C\C([CH2:1]OC(F)(F)F)=[O:2]
product: O/C=C\C(=[CH:1]/OC(F)(F)F)[OH:2]
bonds: broken C1–H3; formed O2–H3
barrier: 324 ± 3 kJ/mol

reactant: O/C=[CH:2]\C(COC(F)(F)F)=[O:1]
product: OC=[C:2]=C(COC(F)(F)F)[OH:1]
bonds: broken C2–H3; formed O1–H3
barrier: 331 ± 3 kJ/mol

reactant: CS(=O)CC(/C=C\[OH:2])=[O:1]
product: CS(=O)C/C(=C/C=[O:2])[OH:1]
bonds: broken O2–H3; formed O1–H3
barrier: 22 ± 3 kJ/mol

reactant: CS([CH2:1]C(=O)/C=C\O)=[O:2]
product: C[S+](/[CH:1]=C([O-])\C=C/O)[OH:2]
bonds: broken C1–H3; formed O2–H3
barrier: 186 ± 3 kJ/mol

reactant: O=C(/C=C\O)CS([CH3:1])=[O:2]
product: O=C(/C=C\O)C[S+]([CH2-:1])[OH:2]
bonds: broken C1–H3; formed O2–H3
barrier: 217 ± 3 kJ/mol